Calculated reaction energies (gas phase, electronic energies; ±3 kJ/mol)

**CC1=NC/C(=C/O)C1=S**
* CC1=NCC(C=O)=C1S, energy change 8 kJ/mol
* CC1=C(S)/C(=C\O)C=N1, energy change 24 kJ/mol
* C=C=NC/C(C=S)=C/O, energy change 166 kJ/mol